Calculated barriers (gas phase, electronic energies; relative to separate molecules; closed-shell steps only)

COC1=CCCN1C

| product | barrier (kcal/mol) | kind |
|---|---|---|
| COC1=C[CH-]C[NH+]1C | 73.9 ± 0.6 | hydrogen shift |
| C/N=C(\OC)C1CC1 | 75.7 ± 2.1 | [1,3] shift of a group |

---

Cc1ccc(CC([O-])(F)F)cc1

| product | barrier (kcal/mol) | kind |
|---|---|---|
| C=C([O-])F.Cc1ccc(F)cc1 | 50.6 ± 0.8 |  |

---

C=CC(=C)C1=P(F)=C1C

| product | barrier (kcal/mol) | kind |
|---|---|---|
| C=C/C(C)=C1/C(=C)P1F | 46.6 ± 0.6 | [1,6] hydrogen shift |
| C=CC(=C)C1=PC1=C.F | 67.9 ± 0.6 | loss of hydrogen fluoride |
| C=C/C(CF)=C1P=C/1C | 71.0 ± 0.6 | [1,4] shift of a group |
| C=C=C(PF)C(=C)C=C | 71.5 ± 0.6 |  |

---

CCNCC(Cl)=C=O

| product | barrier (kcal/mol) | kind |
|---|---|---|
| C/C=[NH+]\C/C(Cl)=C/[O-] | 36.0 ± 0.6 | [1,5] hydrogen shift |
| CCN1CC(Cl)C1=O | 55.4 ± 0.6 |  |
| O=CC1(Cl)CCNC1 | 56.8 ± 0.6 |  |
| CCN1CC1(Cl)C=O | 60.2 ± 2.1 |  |
| CC1NCC(Cl)=C1O | 67.8 ± 0.6 |  |
| C.C=NCC(Cl)=C=O | 89.0 ± 2.1 | loss of methane |

---

CC=C=CC=S.OCC1NN1

| product | barrier (kcal/mol) | kind |
|---|---|---|
| CC/C(=C\C=S)OCC1NN1 | 61.7 ± 0.8 | addition |

---

CC(C)=[NH+]CN

| product | barrier (kcal/mol) | kind |
|---|---|---|
| CC(C)=NC[NH3+] | 28.1 ± 0.4 | [1,3] hydrogen shift |
| CC1(C)NC[NH2+]1 | 31.6 ± 0.4 | ring closure (ring of 4) |
| CC1C[NH2+]CN1 | 70.7 ± 0.4 |  |
| CC(C)=[NH+][C]N.[H][H] | 92.5 ± 0.4 | loss of hydrogen |

---

CCC[C@H](C)C[C@@H](O)[SiH3]

| product | barrier (kcal/mol) | kind |
|---|---|---|
| CCCC(C)CC[SiH2]O | 54.9 ± 0.6 |  |

---

COCC(F)=S.O=c1[nH]c(F)no1

| product | barrier (kcal/mol) | kind |
|---|---|---|
| COCC(F)(S)Oc1nc(F)no1 | 16.1 ± 0.9 | addition |
| CO/C=C(\F)SC1(F)NOC(=O)N1 | 32.5 ± 0.9 | addition |
| COCC(F)=S.O=c1nc(F)[nH]o1 | 37.2 ± 0.9 | hydrogen shift, carried by another molecule |
| CO/C=C(\F)SC1(O)NC(F)=NO1 | 40.2 ± 0.9 | addition |
| COCC(F)(S)n1c(F)noc1=O | 42.2 ± 0.9 | addition |
| COCC(F)Sn1oc(=O)nc1F | 53.5 ± 0.9 | addition |